[1,4] hydrogen shift: 10 computed examples (electronic energies, gas phase; closed-shell steps only; machine-learned potential)

(barrier, reaction energy; kJ/mol)
C=C(C(=N)NSC)N(C)S | CS/N=C([NH-])/C(C)=[N+](/C)S | 183 ± 3 | 101 ± 3
NC(CCl)C(=S)C(=O)Cl | [NH2+]=C(CCl)/C([S-])=C(\O)Cl | 205 ± 9 | 57 ± 3
C[N]([N+]#N)[Al-]([Cl])([Cl])[Cl] | C=[N+](N=N)[Al-]([Cl])([Cl])[Cl] | 260 ± 2 | 44 ± 2
CC(C)N(O)C#CF | CC(C)[N+]([O-])=C=CF | 154 ± 3 | -63 ± 2
C=N/C(=C\C)NC | C=N[C-](CC)[NH+]=C | 227 ± 2 | 81 ± 2
N/C=C(\O)C(=S)CO | [NH2+]=C/C([O-])=C(/S)CO | 88 ± 2 | 85 ± 2
C[BH-](C)N(C)[N+]#N | C=[N+](N=N)[BH-](C)C | 245 ± 2 | 22 ± 2
Sc1c[nH]c2ccccc12 | [S-]C1=C2CC=CC=C2[NH+]=C1 | 254 ± 3 | 175 ± 9
NC1=C=C(O)NCC1(S)CS | NC1=CC(O)=[NH+]CC1([S-])CS | 146 ± 3 | -126 ± 3
C=N/C(=C\C)NC | [CH]/N=C(/CC)NC | 221 ± 2 | 122 ± 2